Hydrogen shift: 6 computed examples (electronic energies, gas phase; closed-shell steps only; from a machine-learned potential, ±0.7 kcal/mol)

barrier, reaction energy in kcal/mol
CP1CC(CN)=NCN1>>CP1C=C(CN)[N-]C[NH2+]1  60  +37
Nc1ccc(C(O)COC(F)(F)F)cc1>>N=C1C=CC(C(O)COC(F)(F)F)=CC1  82  +28
C#C[C@]1(C)CCCN[C@H]1C>>C#C[C@]1(C)C[CH-]C[NH2+][C@H]1C  79  +75
C=C1O[C@H](C)[C@H]2CS[C@@H]12>>C=C1OC(C)[C-]2C[SH+]C12  85  +84
CC1(ON)CSSCN1>>CC1(ON)[CH-]SSC[NH2+]1  69  +48
Nc1ccc(CCO)cc1>>N=C1C=CC(CCO)=CC1  84  +29